Computed reactions and their energies (gas phase, no zero-point energy; products apart; closed-shell steps only; machine-learned potential, ±0.6 kcal/mol)

Reactions of CN(CCC=N)OCO

| product | reaction energy (kcal/mol) |
|---|---|
| C=NCCC=N.OCO | -16.5 |
| C=O.CN(O)CCC=N | 17.6 |
| C/N=C\CC=N.OCO | -15.7 |
| NC1CCN(OCO)C1 | -12.4 |
| C#N.CCN(C)OCO | 8.6 |


Reactions of CC1(F)CNCC=C1N

| product | reaction energy (kcal/mol) |
|---|---|
| C=C1CNCC=C1N.F | 14.6 |
| CC1=CNCC=C1N.F | 10.2 |
| CC1(F)CNCCC1=N | -1.9 |
| C[C@@]1(F)CN2CC[C@]21N | 30.1 |
| C=C[C@@H](N)[C@](C)(F)C=N | 17.3 |
| C=NCC/C(N)=C(\C)F | 18.6 |
| C=NCC(C)(F)C(=C)N | 16.8 |
| C.NC1=C(F)CNC=C1 | 19.2 |
| C=NC/C=C(/N)C(C)F | 21.1 |
| CC(F)CNCC=C=N | 29.8 |